CS with 6 partners: lowest calculated barriers found (gas phase, electronic energies; relative to the pair in contact; products in contact)

| partner | products | barrier (kJ/mol) | reaction energy (kJ/mol) |
|---|---|---|---|
| azide ion | CN=[N+]=[N-].[SH-] | 134 ± 1 | 58 ± 1 |
| chloride | CCl.[SH-] | 117 ± 1 | 82 ± 1 |
| cyanide | C#N.C[S-] | 5 ± 1 | -15 ± 1 |
| nitrite | CON=O.[SH-] | 138 ± 2 | 74 ± 2 |
| bromide | CBr.[SH-] | 128 ± 1 | 110 ± 1 |
| dihydrogen phosphate | COP(=O)(O)O.[SH-] | 153 ± 2 | 34 ± 2 |